Addition, calculated barrier (gas phase, no zero-point energy; relative to separate molecules; closed-shell steps only)

(barrier; kcal/mol)
C=CC(=O)CC1CC1.CBC | C=CC(CC1CC1)OB(C)C | 3.6 ± 0.8
C=CC(=O)CC(F)F.CNC | CN(C)C/C=C(\O)CC(F)F | 9.8 ± 0.8
C=CC(=O)CC1CO1.CN | CNC/C=C(\O)CC1CO1 | 10.5 ± 0.7
C=CC(=O)CCOC.O=CO | C=CC(O)(CCOC)OC=O | 13.0 ± 0.4
C=CC(=O)CS(C)(=O)=O.N | CS(=O)(=O)C/C(O)=C/CN | 15.8 ± 0.7
Br.C=CC(=O)C[Si](C)(C)C | C=CC(O)(Br)C[Si](C)(C)C | 17.6 ± 0.7
C=CC(=O)CC.F | CC/C(O)=C/CF | 22.9 ± 0.5
C#N.CC(=O)/C=C/S | CC(=O)C(C=N)C=S | 24.5 ± 0.6
C=CC(C)=O.C=P | C=PCCC(C)=O | 24.7 ± 0.5
C=CC(=O)CCCO.[SiH4] | C/C=C(/CCCO)O[SiH3] | 28.0 ± 0.7
Br.CC(=O)/C=C/c1ccc(Cl)cc1 | CC(=O)CC(Br)c1ccc(Cl)cc1 | 29.4 ± 0.9
CC1=CNC1=S.FC(F)=S | CC1(SC(F)F)C=NC1=S | 31.5 ± 0.7
CNN=C=CP.O/C=C(\F)CP | CNN[C][C@@H](P)[C@](F)(C=O)CP | 32.8 ± 0.8
CC(=O)/C=C/F.CO | COC(C)(O)/C=C/F | 33.4 ± 0.6
C=CC(=O)CCC#N.O=[O+][O-] | C=C(OOO)C(=O)CCC#N | 35.5 ± 2.1
C=CC(=O)CF.O=CO | O=COCCC(=O)CF | 35.9 ± 0.6
C=C1CN=C1P.C[C@@H]1CO[C@@H]1S | C[C@@H]1CO[C@@H]1S[C@]1(C)CN=C1P | 41.3 ± 0.9
C=C(N)CO.CC([SiH3])ON | C[C@@H]([SiH3])ON[C@@](C)(N)CO | 41.4 ± 0.7
C1=CCC=C1.CC(=O)/C=C/C(F)(F)F | CC(=O)/C(=C/C(F)(F)F)C1C=CCC1 | 43.1 ± 1.0
C#CCC(=O)C=C.O | C#CCC(=O)CCO | 43.3 ± 0.3
C#CCCC(=O)C=C.F | C#CCCC(=O)C(C)F | 50.0 ± 0.6
C=CC(=O)CN.CP(C)C | CP(C)CC/C=C(\O)CN | 51.8 ± 0.7
C=CCC(=O)C=C.NN | C=CC(=O)CCCNN | 53.5 ± 0.6
C=CC(=O)CCF.C=COC | C=COCC/C=C(\O)CCF | 54.0 ± 0.8
C=CC(C)=O.[N-]=[N+]=N | C=CC(C)ON=[N+]=[N-] | 63.2 ± 0.6